Computed reactions, easiest found (electronic energies, gas phase; relative to the pair in contact; products in contact; ±0.5 kcal/mol)

reactant: C=C=COC.C[S-]
product: [CH2-]/C(=C/OC)SC
barrier: 13 kcal/mol
reaction energy: 3 kcal/mol

reactant: C=C=COC.C[S-]
product: CO/C=[C-]/CSC
barrier: 14 kcal/mol
reaction energy: 12 kcal/mol

reactant: C=C=COC.C[S-]
product: C=[C-]C(OC)SC
barrier: 15 kcal/mol
reaction energy: 14 kcal/mol

reactant: C=C=COC.C[S-]
product: C=C=C[O-].CSC
barrier: 21 kcal/mol
reaction energy: -10 kcal/mol